Computed reactant, transition state and product (gas phase, electronic energies; ±0.02 eV)

CCC(=O)[C@]1(CC)CO[C@@H]1O → CC/C(O)=C(\CC)COC=O

25
reactant, positions in Å
C -2.971 -0.100 -1.642
C -1.930 0.260 -0.599
C -0.566 -0.300 -0.916
O -0.392 -1.007 -1.892
C 0.593 -0.055 0.031
C 0.374 1.064 1.047
C 1.501 1.248 2.059
C 1.959 -0.059 -0.670
O 2.383 -1.240 0.041
C 1.100 -1.412 0.642
O 0.468 -2.577 0.275
H -3.075 -1.180 -1.724
H -2.686 0.275 -2.622
H -3.937 0.323 -1.374
H -1.841 1.342 -0.476
H -2.212 -0.122 0.386
H 0.232 1.999 0.499
H -0.555 0.880 1.589
H 2.472 1.352 1.579
H 1.326 2.146 2.649
H 1.565 0.411 2.752
H 2.598 0.795 -0.453
H 1.907 -0.240 -1.743
H 1.156 -1.433 1.728
H 0.360 -2.566 -0.685

25
transition state, 1.11 eV above the reactant
C -2.975 -0.188 -1.551
C -1.958 0.217 -0.496
C -0.572 -0.302 -0.777
O -0.466 -1.296 -1.584
C 0.556 0.135 -0.062
C 0.429 1.251 0.951
C 1.518 1.272 2.020
C 1.930 -0.096 -0.663
O 2.422 -1.174 0.140
C 1.194 -1.636 0.624
O 0.623 -2.595 0.025
H -3.016 -1.267 -1.658
H -2.717 0.233 -2.521
H -3.964 0.174 -1.274
H -1.919 1.301 -0.387
H -2.256 -0.174 0.483
H 0.446 2.207 0.418
H -0.542 1.193 1.442
H 2.516 1.300 1.586
H 1.404 2.152 2.650
H 1.466 0.396 2.664
H 2.589 0.765 -0.560
H 1.871 -0.397 -1.709
H 1.089 -1.573 1.705
H 0.158 -2.092 -0.987

25
product, -0.67 eV relative to the reactant
C -2.908 0.320 -1.364
C -2.109 0.044 -0.091
C -0.736 -0.466 -0.406
O -0.810 -1.713 -0.940
C 0.419 0.214 -0.238
C 0.491 1.578 0.400
C 0.901 1.535 1.872
C 1.712 -0.356 -0.716
O 2.520 -0.965 0.348
C 2.262 -2.231 0.617
O 1.431 -2.924 0.079
H -2.947 -0.570 -1.988
H -2.447 1.121 -1.941
H -3.927 0.616 -1.122
H -2.058 0.938 0.525
H -2.612 -0.727 0.494
H 1.219 2.178 -0.153
H -0.458 2.101 0.304
H 1.865 1.044 1.994
H 0.975 2.540 2.289
H 0.167 0.977 2.453
H 2.363 0.435 -1.081
H 1.578 -1.097 -1.500
H 2.923 -2.593 1.406
H 0.014 -2.197 -0.764

Bond lengths, start to saddle to product (Å; atoms in order): C5-C10 1.57, 2.00, 3.18; O11-H25 0.97, 1.22, 1.80; O4-H25 2.11, 1.17, 0.97